Lowest calculated barriers found (electronic energies, gas phase; products apart; closed-shell steps only; machine-learned potential, ±0.6 kcal/mol)

From C=CC#CC(N)CC
  C#CC=C.CCC=N   activation energy 72.4 kcal/mol, ΔE = 21.5 kcal/mol
  C=CC1C=C(N)CC1   activation energy 75.2 kcal/mol, ΔE = -30.7 kcal/mol
  CC=C=C1NC1CC   activation energy 77.2 kcal/mol, ΔE = 20.1 kcal/mol
  CC=C=C1[C@H](C)[C@@H]1N   activation energy 78.0 kcal/mol, ΔE = 16.6 kcal/mol
  C=C/C=C1/NC1CC   activation energy 92.3 kcal/mol, ΔE = 5.4 kcal/mol